Reactions found by calculation (electronic energies, gas phase; reactants and products apart; closed-shell steps only)

reactant: C[C@:1]12C(=C[O:3][NH:2]1)[C@@H:4]2C=N
product: C[C:1](/C(C=[O:3])=[CH:4]/C=N)=[NH:2]
bonds: broken C1–C4, N2–O3
reaction energy: -355 ± 3 kJ/mol
barrier: 41 ± 3 kJ/mol

reactant: C[C@@:1]12NOC=C1[C@@H:2]2C=N
product: C[c:1]1[nH+]occ1/[CH:2]=C\[NH-]
bonds: broken C1–C2
reaction energy: -122 ± 3 kJ/mol
barrier: 45 ± 3 kJ/mol

reactant: C[C@@:1]12NOC=C1[C@@H:2]2C=N
product: C[c:1]1[nH+]occ1/[CH:2]=C/[NH-]
bonds: broken C1–C2
reaction energy: -88 ± 3 kJ/mol
barrier: 45 ± 3 kJ/mol

reactant: COC/N=C(\C#N)[NH:1]C=[O:2]
product: COC/N=C(C#N)/[N:1]=C/[OH:2]
bonds: broken N1–H3; formed O2–H3
reaction energy: +38 ± 3 kJ/mol
barrier: 188 ± 3 kJ/mol

reactant: CO[CH2:1]/N=C(\C#[N:2])NC=O
product: CO/[CH:1]=N/C(=C=[NH:2])NC=O
bonds: broken C1–H3; formed N2–H3
reaction energy: +74 ± 3 kJ/mol
barrier: 219 ± 3 kJ/mol

reactant: N#C/[C:4](=N\[CH2:3][O:2][CH3:1])NC=O
product: N#C[CH:4](N=[CH2:3])NC=O.[CH2:1]=[O:2]
bonds: broken C1–H5, O2–C3; formed C4–H5
reaction energy: +76 ± 3 kJ/mol
barrier: 224 ± 3 kJ/mol

reactant: COC/N=[C:1](\[C:2]#N)[NH:3]C=O
product: COCN=[C:1]=[N:3]C=O.N#[CH:2]
bonds: broken C1–C2, N3–H4; formed C2–H4
reaction energy: +104 ± 3 kJ/mol
barrier: 256 ± 3 kJ/mol

reactant: COc1ccc(CC(=O)C(=O)[CH2:1][CH:2](F)[F:3])cc1
product: COc1ccc(CC(=O)C(=O)/[CH:1]=[CH:2]\F)cc1.[FH:3]
bonds: broken C1–H4, C2–F3; formed F3–H4
reaction energy: +84 ± 5 kJ/mol
barrier: 291 ± 5 kJ/mol

reactant: COc1c[cH:4]c(CC(=O)[C:1](CC(F)F)=[O:2])c[cH:3]1
product: COC1=C[C@@H:4]2C3=C[C@H:3]1[C@@:1](CC(F)F)(C(=O)C3)[O:2]2
bonds: formed C1–C3, O2–C4
reaction energy: +312 ± 5 kJ/mol
barrier: 350 ± 5 kJ/mol

reactant: CC(C)NC([NH:1]C)=[S:2]
product: CC(C)N/C(=[N:1]\C)[SH:2]
bonds: broken N1–H3; formed S2–H3
reaction energy: +69 ± 2 kJ/mol
barrier: 156 ± 2 kJ/mol

reactant: CC(C)[NH:2]C(=S)[NH:1]C
product: CC(C)/[N:2]=C(\[S-])[NH2+:1]C
bonds: broken N2–H3; formed N1–H3
reaction energy: +102 ± 2 kJ/mol
barrier: 182 ± 2 kJ/mol

reactant: CC(C)[NH:2]C(=S)[NH:1]C
product: CC(C)[NH2+:2]/C([S-])=[N:1]/C
bonds: broken N1–H3; formed N2–H3
reaction energy: +97 ± 2 kJ/mol
barrier: 186 ± 2 kJ/mol

reactant: CNC(=S)[NH:1][CH:2](C)[CH3:3]
product: CNC(=S)/[N:1]=[CH:2]/C.[CH4:3]
bonds: broken N1–H4, C2–C3; formed C3–H4
reaction energy: +77 ± 2 kJ/mol
barrier: 396 ± 2 kJ/mol

reactant: C/C(=C\CF)C1=C[CH2:1][O:2]1
product: C/C(=C\CF)C(C=[CH2:1])=[O:2]
bonds: broken C1–O2
reaction energy: -101 ± 3 kJ/mol
barrier: 121 ± 3 kJ/mol

reactant: C1=C(/C(=C/[CH2:2][F:3])[CH3:1])OC1
product: C1=C(C(C=[CH2:2])=[CH2:1])OC1.[FH:3]
bonds: broken C1–H4, C2–F3; formed F3–H4
reaction energy: +47 ± 3 kJ/mol
barrier: 253 ± 3 kJ/mol

reactant: C/C(=C\[CH2:1]F)C1=[CH:2]CO1
product: CC(/C=[CH:1]/F)=C1\OC[CH2:2]1
bonds: broken C1–H3; formed C2–H3
reaction energy: -34 ± 3 kJ/mol
barrier: 287 ± 3 kJ/mol

reactant: C/C(=C\CF)[C:1]1=[CH:2][CH2:3][O:4]1
product: C/C(=C\CF)[C:1]#[CH:2].[CH2:3]=[O:4]
bonds: broken C1–O4, C2–C3
reaction energy: +98 ± 3 kJ/mol
barrier: 301 ± 9 kJ/mol

reactant: C/C(C1=CCO1)=[CH:1]\[CH2:2][F:3]
product: CC(C1=CCO1)=[C:1]=[CH2:2].[FH:3]
bonds: broken C1–H4, C2–F3; formed F3–H4
reaction energy: +96 ± 3 kJ/mol
barrier: 319 ± 3 kJ/mol

reactant: C/C(C1=C[CH2:2]O1)=[CH:1]\CF
product: C/C(=C1/C=[CH:2]O1)[CH2:1]CF
bonds: broken C2–H3; formed C1–H3
reaction energy: +10 ± 3 kJ/mol
barrier: 360 ± 3 kJ/mol

reactant: C#CC[CH2:1]N=[S:2].FC(Cl)[C:4](F)=[NH:3]
product: C#CC/[CH:1]=N\[S:2][C@:4](F)([C@H](F)Cl)[NH2:3]
bonds: broken C1–H5; formed S2–C4, H5–N3
reaction energy: -151 ± 9 kJ/mol
barrier: 90 ± 9 kJ/mol

reactant: FC(Cl)[C:4](F)=[NH:3].S=NC[CH2:2]C#[CH:1]
product: F[C@H](Cl)[C@@:4](F)([CH:1]=C=[CH:2]CN=S)[NH2:3]
bonds: broken C2–H5; formed C1–C4, H5–N3
reaction energy: -96 ± 9 kJ/mol
barrier: 141 ± 9 kJ/mol

reactant: FC(Cl)[C:4](F)=[NH:3].S=NC[CH2:2]C#[CH:1]
product: F[C@H](Cl)[C@@H:4](F)[NH:3][CH:1]=C=[CH:2]CN=S
bonds: broken C2–H5; formed C1–N3, H5–C4
reaction energy: -62 ± 9 kJ/mol
barrier: 175 ± 9 kJ/mol

reactant: C#CCCN=[S:1].FC(C(F)Cl)=[NH:2]
product: C#CCC/N=[SH:1]/[N:2]=C(/F)C(F)Cl
bonds: broken N2–H3; formed S1–N2, S1–H3
reaction energy: +35 ± 9 kJ/mol
barrier: 184 ± 9 kJ/mol

reactant: CN[C:1]([SiH2]C)([F:2])[NH:3]C
product: CN/[C:1]([SiH2]C)=[N:3]/C.[FH:2]
bonds: broken C1–F2, N3–H4; formed F2–H4
reaction energy: +21 ± 3 kJ/mol
barrier: 103 ± 2 kJ/mol

reactant: CNC(F)([NH:1]C)[SiH2:2]C
product: CNC(F)([NH2+:1]C)[SiH-:2]C
bonds: broken Si2–H3; formed N1–H3
reaction energy: +208 ± 2 kJ/mol
barrier: 241 ± 2 kJ/mol

reactant: CNC(F)([NH:1]C)[SiH2:2][CH3:3]
product: CNC1(F)[N:1](C)[SiH2:2]1.[CH4:3]
bonds: broken N1–H4, Si2–C3; formed N1–Si2, C3–H4
reaction energy: +125 ± 2 kJ/mol
barrier: 355 ± 2 kJ/mol

reactant: CC(O)([CH3:1])[C:2]#CN=S
product: C[C@@]1(O)[CH2:1][C@H:2]1C#[N+][S-]
bonds: broken C1–H3; formed C1–C2, C2–H3
reaction energy: -116 ± 9 kJ/mol
barrier: 154 ± 9 kJ/mol

reactant: C[C:1](C)(C#[C:3]N=S)[OH:2]
product: C[C:1](C)=C=[C:3](N=S)[OH:2]
bonds: broken C1–O2; formed O2–C3
reaction energy: -61 ± 9 kJ/mol
barrier: 209 ± 9 kJ/mol

reactant: CC(C)([OH:1])[C:2]#CN=[S:3]
product: CC1(C)[O:1][C:2]1=C=N[SH:3]
bonds: broken O1–H4; formed O1–C2, S3–H4
reaction energy: +3 ± 9 kJ/mol
barrier: 213 ± 9 kJ/mol

reactant: C[C:1](C)(C#CN=[S:3])[OH:2]
product: C[C:1](C)=C=C=N[S:3][OH:2]
bonds: broken C1–O2; formed O2–S3
reaction energy: -53 ± 9 kJ/mol
barrier: 219 ± 9 kJ/mol

reactant: CC(O)([CH3:1])[C:2]#CN=[S:3]
product: CC1(O)[CH2:1][C:2]1=C=N[SH:3]
bonds: broken C1–H4; formed C1–C2, S3–H4
reaction energy: -22 ± 9 kJ/mol
barrier: 231 ± 9 kJ/mol